Easiest reactions found, calculated (electronic energies, gas phase; relative to separate molecules; products apart, ions in contact; closed-shell steps only; machine-learned potential, ±0.6 kcal/mol)

{"reactant": "C=C(C)N(/C=N/N)C(N)(O)Cl", "reactions_kcal_mol": [{"product": "CC(C)(Cl)N(/C=N/N)C(N)=O", "barrier": 27, "reaction_energy": -25}, {"product": "CC(C)=N/C=N/N.NC(=O)Cl", "barrier": 34, "reaction_energy": -7}, {"product": "C=C(C)N(/C=N/N)C(=O)Cl.N", "barrier": 44, "reaction_energy": 2, "type": "loss of ammonia"}]}

{"reactant": "NBC/C=C\\S.[O-]c1c[s+]co1", "reactions_kcal_mol": [{"product": "NB/C=C/C=S.O=C1CSCO1", "barrier": 20, "reaction_energy": -20}]}

{"reactant": "C=C=C(/N=C/C)OC(=C)N", "reactions_kcal_mol": [{"product": "C/C=N/C#CCCC(N)=O", "barrier": 25, "reaction_energy": -31, "type": "[3,3] sigmatropic shift"}, {"product": "C=C=C=NC(C)CC(N)=O", "barrier": 27, "reaction_energy": -25, "type": "[3,3] sigmatropic shift"}, {"product": "C=C([C]/N=C/C)CC(N)=O", "barrier": 40, "reaction_energy": -19, "type": "[2,3] sigmatropic shift"}, {"product": "C=C=C1NC(C)CC(=N)O1", "barrier": 43, "reaction_energy": -21}]}

{"reactant": "C=[N+](C)CN(C)C", "reactions_kcal_mol": [{"product": "CN1C[N+](C)(C)C1", "barrier": 28, "reaction_energy": 7, "type": "ring closure (ring of 4)"}, {"product": "C=NC[N+](C)(C)C", "barrier": 57, "reaction_energy": -5, "type": "[1,3] shift of a group"}, {"product": "C.C=NC=[N+](C)C", "barrier": 84, "reaction_energy": 3, "type": "loss of methane"}]}

{"reactant": "C=[N+](C)CCC(=O)O", "reactions_kcal_mol": [{"product": "C=NC.[O+]#CCCO", "barrier": 69, "reaction_energy": 55}, {"product": "C=NCCC(=[OH+])OC", "barrier": 74, "reaction_energy": 31, "type": "[1,5] shift of a group"}, {"product": "C=[N+](C)CC=C(O)O", "barrier": 76, "reaction_energy": 19, "type": "[1,3] hydrogen shift"}, {"product": "C=[N+](C)C1(O)CCO1", "barrier": 81, "reaction_energy": 33}, {"product": "C=NCCC(=O)[OH+]C", "barrier": 86, "reaction_energy": 52, "type": "[1,5] shift of a group"}]}

{"reactant": "C=[N+](C)C[N+](=O)[O-]", "reactions_kcal_mol": [{"product": "CN1CO[N+](=O)C1", "barrier": 11, "reaction_energy": 10, "type": "ring closure (ring of 5)"}, {"product": "C=[N+](C)/C=[N+](\\[O-])O", "barrier": 56, "reaction_energy": 4, "type": "[1,3] hydrogen shift"}, {"product": "C=NC[N+](=O)OC", "barrier": 62, "reaction_energy": 22, "type": "[1,4] shift of a group"}, {"product": "C=[N+](C)CON=O", "barrier": 64, "reaction_energy": -13, "type": "[1,2] shift of a group"}]}

{"reactant": "C=[N+](C)CCCO", "reactions_kcal_mol": [{"product": "C=CC[N+](=C)C.O", "barrier": 69, "reaction_energy": 9, "type": "loss of water"}, {"product": "C=NCCC[OH+]C", "barrier": 76, "reaction_energy": 38, "type": "[1,5] shift of a group"}, {"product": "C=[NH+]CCCOC", "barrier": 77, "reaction_energy": 6}, {"product": "C[NH+]1CCC(O)C1", "barrier": 81, "reaction_energy": -17}]}

{"reactant": "C=[N+](C)CC(C)=O", "reactions_kcal_mol": [{"product": "C=[N+]1COC(C)C1", "barrier": 53, "reaction_energy": 6}, {"product": "C=NC/C(C)=[O+]\\C", "barrier": 63, "reaction_energy": 29, "type": "[1,4] shift of a group"}, {"product": "C=[N+](C)/C=C(\\C)O", "barrier": 65, "reaction_energy": 9, "type": "[1,3] hydrogen shift"}, {"product": "C=NC.CC1=[O+]C1", "barrier": 78, "reaction_energy": 68}]}